Calculated relative energies of isomers, eV (gas phase, no zero-point energy; best shapes found; machine-learned potential)

C/C(Cl)=C(/C)CSN=C=O  0.00
C=C(C)C(C)(Cl)C(=O)N=S  1.45 ± 0.09
C=C(C)C(C)(Cl)C12N=S1O2  1.47 ± 0.09

C/C(Cl)=C/C=N  0.00
C/C(Cl)=C\C=N  0.06 ± 0.02
CC1=CC(Cl)N1  0.78 ± 0.02
CC1(Cl)C=CN1  0.87 ± 0.02
C[C@@]1(Cl)[C@H]2CN21  1.41 ± 0.02
C[C@@]1(Cl)[C@@H]2CN21  1.41 ± 0.02

N#CC(COC(F)(F)F)C(F)F  0.00
N#C[C@@H](F)[C@@H](F)COC(F)(F)F  0.49 ± 0.04
N=C=C(COC(F)(F)F)C(F)F  1.00 ± 0.04

C=C1C(S)=C(N=S)C1(C)C  0.00
C=C=C(S)C(N=S)=C(C)C  0.66 ± 0.09
C=C=C1S[SH+][N-]C1=C(C)C  0.83 ± 0.09